Lowest calculated barriers found (electronic energies, gas phase; reactants and products apart; closed-shell steps only)

reaction, barrier, reaction energy (kcal/mol)
C1CN=NC1.ON=C1CCC1 >> ONC1(N2CCC=N2)CCC1  38 ± 1  -14 ± 1
C1CN=NC1.ON=C1CCC1 >> ON(C1=CCC1)N1CCCN1  40 ± 1  16 ± 1
CBC(O)=C1CCC1 >> C[B-](C#[O+])=C1CCC1.[H][H]  74 ± 1  22 ± 1
CBC(O)=C1CCC1 >> CBC1(C=O)CCC1  75 ± 1  -4 ± 1
CC(=O)[C@]12CCN=C[C@H]1O2 >> CC(=O)C1(O)C=CN=CC1  55 ± 1  -13 ± 1
CC(=O)[C@]12CCN=C[C@H]1O2 >> CC(=O)C1(C=O)C=NCC1  56 ± 2  -16 ± 1
CC(=O)[C@]12CCN=C[C@H]1O2 >> CC(=O)C1=CCN=CC1O  64 ± 1  -14 ± 1
CC(=O)[C@]12CCN=C[C@H]1O2 >> C=C(O)[C@]12CCN=C[C@H]1O2  73 ± 1  9 ± 1
CC(=O)[C@]12CCN=C[C@H]1O2 >> CC(=O)[C@]12CCN[C][C@H]1O2  84 ± 1  33 ± 1
CC(=O)[C@]12CCN=C[C@H]1O2 >> CC(=O)C1(O)C=C=NCC1  99 ± 1  26 ± 1